Easiest reactions found, calculated (gas phase, no zero-point energy; reactants and products apart; ±0.03 eV)

CC(=O)OC(=N)OCO

| product | reaction energy (eV) | barrier (eV) | kind |
|---|---|---|---|
| C=O.CC(=O)OC(N)=O | 0.15 | 0.74 | loss of formaldehyde |
| CC(=O)O.N#COCO | 0.94 | 1.59 | loss of acetic acid |
| C=O.CC(=O)OC(=N)O | 0.78 | 2.43 | loss of formaldehyde |
| C=C=O.NC(=O)OCO | 0.54 | 2.61 | loss of ketene |

C/C=C(/O)CF.CN1CCC1=O

| product | reaction energy (eV) | barrier (eV) | kind |
|---|---|---|---|
| C=C[C@@](O)(CF)[C@]1(O)CCN1C | 0.13 | 2.14 | addition |

C=N[C@@](N)(CC)[C@@H](Cl)C=O

| product | reaction energy (eV) | barrier (eV) | kind |
|---|---|---|---|
| C=NC(=N)CC.O/C=C\Cl | 0.97 | 1.59 |  |
| C=NC(=N)CC.O/C=C/Cl | 1.17 | 1.63 |  |
| C/N=C(\N)C(Cl)C=O.C=C | 0.81 | 2.51 | loss of ethylene |
| C=NC(N)(CC)/C(Cl)=C\O | 0.56 | 3.13 | [1,3] hydrogen shift |
| CC[C@]1(N)N=C[C@@H](O)[C@@H]1Cl | -0.49 | 3.53 |  |